Easiest reactions found, calculated (gas phase, no zero-point energy; products apart)

product, reaction energy, barrier (kcal/mol)

**C=C=CC(C)(OC)C(C)=O**
C=C/C=C(/C)C(C)=O.C=O	-4.7 ± 0.4	46.2 ± 0.4
C=C=C/C(C)=C(\C)O.C=O	17.0 ± 0.4	58.5 ± 0.4
C=C1OC(C)=CC1(C)OC	-15.8 ± 0.5	68.6 ± 2.0
C=C/C=C(\C)OC.C=C=O	7.9 ± 0.4	69.5 ± 0.4
COC1(C)C=C(C)CC1=O	-31.3 ± 0.4	82.6 ± 0.4